Calculated reaction path (gas phase, no zero-point energy; from a machine-learned potential, ±0.7 kcal/mol)

CC1CC2=C(N)N(CO2)C1 → C=C1OCN=C1N.C=CC (retro-[4+2] cycloaddition)

Reactant (Å):
C -2.28 0.36 0.18
C -1.08 -0.42 -0.35
C -0.30 0.42 -1.45
C 0.86 0.97 -0.68
C 1.62 -0.07 -0.20
N 2.12 -1.15 -0.90
N 1.15 -0.32 1.14
C 0.92 1.03 1.57
O 0.41 1.72 0.41
C -0.19 -0.99 0.82
H -1.96 1.27 0.69
H -2.86 -0.25 0.88
H -2.94 0.64 -0.63
H -1.46 -1.30 -0.86
H -0.97 1.18 -1.87
H 0.04 -0.22 -2.25
H 2.54 -0.89 -1.78
H 2.75 -1.71 -0.35
H 0.19 1.09 2.37
H 1.87 1.48 1.87
H -0.76 -0.97 1.75
H 0.07 -2.02 0.60

Transition state (Å), 20 kcal/mol above it:
C -2.41 0.32 -0.01
C -1.18 -0.50 -0.35
C -0.25 0.45 -1.38
C 0.87 0.92 -0.58
C 1.68 -0.13 -0.12
N 2.12 -1.19 -0.89
N 1.57 -0.26 1.20
C 1.16 1.05 1.64
O 0.46 1.64 0.53
C -0.55 -1.06 0.85
H -2.12 1.20 0.57
H -3.13 -0.26 0.58
H -2.92 0.67 -0.91
H -1.44 -1.33 -1.01
H -0.93 1.23 -1.72
H 0.08 -0.16 -2.22
H 2.43 -0.93 -1.81
H 2.80 -1.76 -0.41
H 0.49 1.02 2.49
H 2.05 1.65 1.87
H -0.90 -0.72 1.82
H -0.12 -2.05 0.82

Product (Å), at -34 kcal/mol:
C -2.54 0.24 0.78
C -1.68 -0.95 0.51
C 0.23 0.89 -2.19
C 0.76 0.83 -0.97
C 1.72 -0.14 -0.42
N 2.19 -1.20 -1.15
N 2.00 0.09 0.80
C 1.22 1.23 1.19
O 0.49 1.69 0.04
C -0.98 -1.60 1.44
H -2.55 0.49 1.84
H -3.57 0.06 0.46
H -2.17 1.11 0.23
H -1.61 -1.28 -0.52
H -0.47 1.67 -2.46
H 0.48 0.15 -2.93
H 2.26 -1.06 -2.14
H 2.98 -1.66 -0.74
H 0.50 0.96 1.97
H 1.86 2.05 1.54
H -1.01 -1.30 2.48
H -0.35 -2.44 1.19

Changing bonds at start, saddle and product (Å; atoms numbered as listed): C2–C3 1.59, 1.68, 3.79; N7–C10 1.53, 2.29, 3.49